Substituent effects on [R]CC#N with 1-methoxybutadiene ([4+2] cycloaddition), computed (gas phase, electronic energies; relative to separate molecules; lowest routes found; ±0.8 kcal/mol)

R = trifluoromethyl: C=C/C=C/OC.N#CCC(F)(F)F → COC1C=CCN=C1CC(F)(F)F

| R | barrier (kcal/mol) | reaction energy (kcal/mol) |
|---|---|---|
| methoxy | 30.3 | -18.6 |
| fluoro | 29.5 | -21.7 |
| dimethylamino | 34.4 | -18.4 |
| H | 34.1 | -14.4 |
| trifluoromethyl | 37.0 | -20.7 |